Lowest calculated barriers found (electronic energies, gas phase; relative to separate molecules; products apart, ions in contact; machine-learned potential)

Start: C#CN(O)C=S.N#CN1NC(=O)S1

| product | reaction energy (kcal/mol) | barrier (kcal/mol) | kind |
|---|---|---|---|
| C=C=[N+](O)C=S.N#CN1N=C([O-])S1 | +26.1 ± 0.9 | 29.5 ± 0.9 | hydrogen transfer between molecules |


Start: O[C@H]1CC[C@]1(O)Cl

| product | reaction energy (kcal/mol) | barrier (kcal/mol) | kind |
|---|---|---|---|
| Cl.O=C1CCC1O | +11.1 ± 0.5 | 37.9 ± 0.5 | loss of hydrogen chloride |
| Cl.OC1=C(O)CC1 | +22.8 ± 0.5 | 44.6 ± 0.5 | loss of hydrogen chloride |
| CCC(O)C(=O)Cl | -17.7 ± 0.5 | 75.1 ± 0.5 |  |


Start: C=C(Cl)OCC.COCSCO

| product | reaction energy (kcal/mol) | barrier (kcal/mol) | kind |
|---|---|---|---|
| CCOC(C)(Cl)OCSCOC | -21.7 ± 0.8 | 44.0 ± 0.8 | addition |
| CCOC(Cl)COCSCOC | -11.8 ± 0.8 | 75.7 ± 0.8 | addition |


Start: C=NC1=C(Br)C1.CNCNC=O

| product | reaction energy (kcal/mol) | barrier (kcal/mol) | kind |
|---|---|---|---|
| C=NC1([NH+](C)CNC=O)C[C-]1Br | +2.0 ± 0.8 | 20.4 ± 0.8 | addition |
| C=[N+]=C1CC1Br.CNC/N=C\[O-] | +35.2 ± 0.9 | 39.3 ± 0.9 | hydrogen transfer between molecules |
| C/N=C1/CC1(Br)C(=O)NCNC | -45.1 ± 0.8 | 42.5 ± 0.9 | addition |


Start: C[C@H]1[C@@H]2O[C@@H]2[C@]1(C)O

| product | reaction energy (kcal/mol) | barrier (kcal/mol) | kind |
|---|---|---|---|
| C[C@H]1[C@@H](C=O)[C@]1(C)O | -22.4 ± 0.3 | 47.4 ± 0.3 |  |
| CC[C@@H]1O[C@@H]1C(C)=O | -21.7 ± 0.3 | 72.0 ± 0.3 |  |


Start: FC1=CON1Cl

| product | reaction energy (kcal/mol) | barrier (kcal/mol) | kind |
|---|---|---|---|
| O=C/C(F)=N/Cl | -69.2 ± 0.4 | 8.9 ± 0.4 | ring opening |
| FC1=NOC1Cl | -38.7 ± 0.4 | 34.4 ± 2.1 | [1,3] shift of a group |